Substituent effects on [R]C1CN1 with silane, calculated (gas phase, no zero-point energy; relative to separate molecules; closed-shell steps only; lowest routes found; machine-learned potential, ±2 kJ/mol)

R = allyl: C=CCC1CN1.[SiH4] → C=CCC(C)N[SiH3]

| R | barrier relative to R = H (kJ/mol) | reaction energy (kJ/mol) |
|---|---|---|
| methyl | -1 | -228 |
| allyl | -1 | -228 |
| H | 0 | -232 |
| chloromethyl | 3 | -231 |
| cyclopropyl | 3 | -228 |
| dimethylphosphino | 3 | -224 |
| cyclobutyl | 4 | -228 |
| aminomethyl | 5 | -228 |
| isopropenyl | 6 | -226 |
| methylthio | 7 | -233 |
| vinyl | 8 | -224 |
| isopropyl | 8 | -223 |
| difluoromethyl | 11 | -235 |
| propynyl | 12 | -225 |
| methylsulfonyl | 21 | -239 |
(R = H: 237 kJ/mol)